Computed reactions and their energies (gas phase, no zero-point energy; relative to separate molecules; products apart, ions in contact; closed-shell steps only; from a machine-learned potential)

reactant: C=C1C=NC1(C)C
product: C=C=CN=C(C)C
reaction energy: 8 ± 1 kcal/mol

reactant: C=C1C=NC1(C)C
product: C[C@]12C=N[C@@]1(C)C2
reaction energy: 18 ± 1 kcal/mol

reactant: C=C1C=NC1(C)C
product: CC1(C)N2[C@H]3C[C@]321
reaction energy: 72 ± 1 kcal/mol

reactant: C=C1C=NC1(C)C
product: CCC1=CN=C1C
reaction energy: 30 ± 1 kcal/mol

reactant: C=C1C=NC1(C)C
product: C#CC(C)(C)N=C
reaction energy: 13 ± 1 kcal/mol

reactant: NSN1C=CC1
product: C=C/C=N/SN
reaction energy: -23 ± 1 kcal/mol

reactant: NSN1C=CC1
product: NSC1C=NC1
reaction energy: -12 ± 1 kcal/mol

reactant: NSN1C=CC1
product: C1=C[N-]C1.[NH2+]=S
reaction energy: 38 ± 2 kcal/mol

reactant: CNCCON(C)C
product: C=NC.CNCCO
reaction energy: -19 ± 1 kcal/mol

reactant: CNCCON(C)C
product: C=CON(C)C.CN
reaction energy: 15 ± 1 kcal/mol

reactant: CNCCON(C)C
product: C=NC.CON(C)C
reaction energy: 20 ± 1 kcal/mol

reactant: C=C/C=C/CO.N#CC(O)CCl
product: OC[C@H]1C=CCN=C1[C@@H](O)CCl
reaction energy: -26 ± 1 kcal/mol

reactant: C=C/C=C/CO.N#CC(O)CCl
product: OC/C=C/CCN=C=C(O)CCl
reaction energy: 10 ± 1 kcal/mol

reactant: C=C/C=C/CO.N#CC(O)CCl
product: C=C[C@H](CCO)O[C@H](C#N)CCl
reaction energy: -15 ± 1 kcal/mol

reactant: C=C/C=C/CO.N#CC(O)CCl
product: OCC=C=CC/N=C/C(O)CCl
reaction energy: 9 ± 1 kcal/mol

reactant: C=C/C=C/CO.N#CC(O)CCl
product: C=C[C@H](CCO)[C@](O)(C#N)CCl
reaction energy: -21 ± 1 kcal/mol